Computed reactions and their energies (electronic energies, gas phase; products apart; ±0.6 kcal/mol)

reaction, reaction energy (kcal/mol)
CCC(O)(F)C#CCF>>CCC(=O)C#CCF.F  +6.7
CCC(O)(F)C#CCF>>CCC(O)=C=C(F)CF  +4.4
CCC(O)(F)C#CCF>>C/C=C(\O)C#CCF.F  +14.5
CCC(O)(F)C#CCF>>C=C.OC(F)=C=CCF  +34.8
CCC(O)(F)C#CCF>>C=C=C(F)C(O)(F)CC  -1.7
CCC(O)(F)C#CCF>>C#CCF.CCC(=O)F  +3.6
CCC(O)(F)C#CCF>>CC.O=C(F)C#CCF  +9.1